Calculated reaction energies (gas phase, electronic energies; products apart; ±0.6 kcal/mol)

From CCCC(CN)C(=O)O
* C=N.CCCC=C(O)O, ΔE 49.4 kcal/mol
* CCCC1CNC1=O.O, ΔE 21.4 kcal/mol  (loss of water)
* C=CC.NCC=C(O)O, ΔE 44.2 kcal/mol  (loss of propene)
* CCCCCN.O=C=O, ΔE -2.6 kcal/mol  (loss of carbon dioxide)
* CCCC(CN)=C(O)O, ΔE 26.6 kcal/mol  ([1,3] hydrogen shift)
* CCCC(=C=O)CN.O, ΔE 38.9 kcal/mol  (loss of water)
* C=N.CCCCC(=O)O, ΔE 22.7 kcal/mol